Calculated relative energies of isomers, kcal/mol (electronic energies, gas phase; best shapes found; ±0.3 kcal/mol)

O=CCC1=CO1  0.0
C#C/C=C\OO  18.5
C1=C2CC2OO1  38.7
C#CC/C=[O+]\[O-]  44.6